Easiest reactions found, calculated (gas phase, electronic energies; products apart; from a machine-learned potential)

C[C@@H]1NC[C@](C)(F)[C@]1(C)O

| product | barrier (kcal/mol) | reaction energy (kcal/mol) |
|---|---|---|
| C=C1CN[C@@H](C)[C@@]1(C)O.F | 53.8 ± 0.7 | 17.4 ± 0.7 |
| C.C[C@]1(F)CN=C[C@@]1(C)O | 83.2 ± 2.1 | 16.4 ± 0.7 |
| CCNCC(C)(F)C(C)=O | 84.6 ± 0.7 | 5.3 ± 0.7 |
| C.C[C@@H]1NC[C@](C)(F)C1=O | 93.0 ± 0.7 | 12.0 ± 0.7 |